Calculated barriers (gas phase, electronic energies; relative to separate molecules; closed-shell steps only)

reaction, barrier (kcal/mol)
C/C(=C/S)C(=O)SN >> C/C(C=S)=C(/O)SN  7 ± 1
C/C(=C/S)C(=O)SN >> C/C(C=S)=C(\[O-])[SH+]N  31 ± 1
C/C(=C/S)C(=O)SN >> CC(C=S)C(=O)SN  60 ± 1
C/C(=C/S)C(=O)SN >> CC1(CS)NSC1=O  71 ± 1
C[C@H](C#CP)[C@@](C)(O)C=S >> C/C(O)=C\S.C=CC#CP  43 ± 1
C[C@H](C#CP)[C@@](C)(O)C=S >> CC(=O)C=S.CC=C=CP  44 ± 1
C[C@H](C#CP)[C@@](C)(O)C=S >> CC1=C=C(P)SCC1(C)O  53 ± 1
C[C@H](C#CP)[C@@](C)(O)C=S >> C=S.CC(=O)C(C)C#CP  74 ± 2
CSC1(C)OC=C(C)C1=O >> CSC1(C)O/C1=C(\C)C=O  42 ± 1
CSC1(C)OC=C(C)C1=O >> C=S.Cc1coc(C)c1O  42 ± 1
CSC1(C)OC=C(C)C1=O >> C=C(SC)C(=O)/C(C)=C\O  50 ± 1
CSC1(C)OC=C(C)C1=O >> C=C(SC)C(=O)C(C)C=O  66 ± 1
CCC(C)NOCN >> CCC(C)=N.NCO  60 ± 1
CCC(C)NOCN >> C/C=N/OCN.CC  102 ± 1
FC#CC1NS1.NC(F)N=O >> O=N[C@H](F)[NH2+]/C(F)=[C-]/[C@H]1NS1  24 ± 1
FC#CC1NS1.NC(F)N=O >> NC(F)[N+]1([O-])NC(C#CF)S1  38 ± 2
CC1OC/C1=C\Cl >> C=C/C(=C/Cl)CO  63 ± 1
CC1OC/C1=C\Cl >> C=C=CCl.CC=O  66 ± 1
CC1OC/C1=C\Cl >> C[C@]12OC[C@H]1[C@@H]2Cl  74 ± 1
C=CO[C@H]1C[C@@](O)(Cl)[C@H]1CO >> C=CO[C@H]1CC(=O)[C@H]1CO.Cl  33 ± 1
C=CO[C@H]1C[C@@](O)(Cl)[C@H]1CO >> C=CO[C@H]1C[C@@](O)(Cl)C1=C.O  73 ± 1
C=CO[C@H]1C[C@@](O)(Cl)[C@H]1CO >> O[C@@]1(Cl)C[C@@H]2OCCOC[C@@H]21  73 ± 1
C=CO[C@H]1C[C@@](O)(Cl)[C@H]1CO >> C=COC(CCO)CC(=O)Cl  79 ± 1
C=CO[C@H]1C[C@@](O)(Cl)[C@H]1CO >> C=COC1CC(Cl)=C1CO.O  80 ± 1
CC(=O)C1=C(C)OCC=N1 >> C=CN=C(C(C)=O)C(C)=O  30 ± 1
CC(=O)C1=C(C)OCC=N1 >> CC(=O)C1=NC=COC1C  51 ± 1
CO/C(=C/S)C1(F)CO1 >> CO/C(C=S)=C(\F)CO  28 ± 1
CO/C(=C/S)C1(F)CO1 >> CO/C(C=S)=C1/CO1.F  39 ± 1
CO/C(=C/S)C1(F)CO1 >> CO/C(C=S)=C(/F)CO  44 ± 1
CO/C(=C/S)C1(F)CO1 >> CO/C(F)=C(/C=S)OC  51 ± 1
CO/C(=C/S)C1(F)CO1 >> CO[C@H](C=S)[C@]1(F)CO1  61 ± 1
CO/C(=C/S)C1(F)CO1 >> CO[C@H](C=S)[C@@]1(F)CO1  63 ± 1
CCC(=S)[C@](C)([SiH3])[C@]1(C)CO1 >> CCC(=S)/C(C)=C(\C)CO[SiH3]  28 ± 1
CCC(=S)[C@](C)([SiH3])[C@]1(C)CO1 >> CCC(=S)[C@](C)([SiH3])[C@H](C)C=O  58 ± 2
CCC(=S)[C@](C)([SiH3])[C@]1(C)CO1 >> C=C(CO)C(C)([SiH3])C(=S)CC  61 ± 1
CCC(=S)[C@](C)([SiH3])[C@]1(C)CO1 >> C/C=C(/S)[C@](C)([SiH3])[C@]1(C)CO1  61 ± 1
CCC(=S)[C@](C)([SiH3])[C@]1(C)CO1 >> C=C.C[C@@]1([C@@](C)([SiH3])C=S)CO1  77 ± 2
C=C=C(C)/N=C(\CN)OC >> C=C/C(C)=N\C1(OC)CN1  49 ± 1
CCO[C@](O)(C(N)N)[C@@H](C)N >> CCO[C@]1([C@@H](C)N)O[C@@H]1N.N  47 ± 1
CCO[C@](O)(C(N)N)[C@@H](C)N >> CC(N)C(=O)C(N)N.CCO  50 ± 1
CCO[C@](O)(C(N)N)[C@@H](C)N >> CCO[C@](O)(C=N)[C@@H](C)N.N  59 ± 1